S=C=NCCl with 6 partners: lowest computed barriers found (gas phase, no zero-point energy; relative to the pair in contact; products in contact; machine-learned potential, ±0.5 kcal/mol)

acetylium: CC(=O)N(C#[S+])CCl, barrier 0.3 kcal/mol, ΔE -8.1 kcal/mol
cyanomethanide: N#CC/C([S-])=N\CCl, barrier 1.8 kcal/mol, ΔE -36.6 kcal/mol
cyanide: N#C/C([S-])=N\CCl, barrier 4.4 kcal/mol, ΔE -23.2 kcal/mol
fluoride: F/C([S-])=N\CCl, barrier 4.9 kcal/mol, ΔE -14.5 kcal/mol
methanethiolate: CSCN=C=S.[Cl-], barrier 5.0 kcal/mol, ΔE -35.8 kcal/mol
borohydride: B.[S-]/C=N/CCl, barrier 7.8 kcal/mol, ΔE 0.3 kcal/mol